Lowest calculated barriers found (gas phase, electronic energies; from a machine-learned potential, ±0.5 kcal/mol)

S=C1NCN=C1Br
1. SC1=NCN=C1Br; energy change 6.2 kcal/mol   barrier 42.7 kcal/mol
2. [S-]c1[nH]c[nH+]c1Br; energy change 8.1 kcal/mol   barrier 52.7 kcal/mol
3. [S-]C1=C(Br)N=C[NH2+]1; energy change 39.1 kcal/mol   barrier 70.6 kcal/mol
4. Sc1[nH]cnc1Br; energy change -4.7 kcal/mol   barrier 73.8 kcal/mol
5. [S-]C1=NC[NH+]=C1Br; energy change 29.3 kcal/mol   barrier 106.0 kcal/mol